Calculated reaction energies (gas phase, no zero-point energy; reactants and products apart; closed-shell steps only; machine-learned potential, ±0.03 eV)

Start: CSC(=O)/C(ON)=C(/C)Cl
  C/C(Cl)=C1\ONC1=O.CS   ΔE = 1.00 eV  (loss of methanethiol)
  C=S.CC(Cl)C(=C=O)ON   ΔE = 1.97 eV


Start: C=C=CC(C)F.C=Cn1oo[nH]c(=O)o1
  C=Cn1oonc(O/C(C)=C/C(C)F)o1   ΔE = -0.85 eV  (addition)
  C=C=CC(C)F.C=Cn1oonc(O)o1   ΔE = 0.43 eV  (hydrogen shift, carried by another molecule)


Start: CCO[C@@H](Cl)[C@@H](C)ON
  CCO/C=C(\C)ON.Cl   ΔE = 0.96 eV  (loss of hydrogen chloride)
  C=C.C[C@@H](ON)[C@@H](O)Cl   ΔE = 0.73 eV  (loss of ethylene)


Start: C=C(C)C#CC(=O)PC
  C=C(C)C=C=C=O.C=P   ΔE = 1.34 eV
  C=C(C)C#C/C(O)=P\C   ΔE = 0.20 eV  ([1,3] hydrogen shift)
  C=C(C)/C=C1\C(=O)P1C   ΔE = -0.06 eV
  C=C(C)C#CC1OP1C   ΔE = 0.15 eV
  CC1C#CC(=O)P(C)C1   ΔE = 0.27 eV
  CPC1=C=C2CC2(C)O1   ΔE = 2.87 eV


Start: C=C[SiH](C)S.CCC1=C(S)C1
  CC[C@@]1(CC[Si@@H](C)S)CC1=S   ΔE = -1.71 eV  (addition)
  CCC1=C[C@@]1(S)[C@@H](C)[Si@H](C)S   ΔE = -1.10 eV  (addition)
  CC[C@@]1([C@H](C)[Si@@H](C)S)CC1=S   ΔE = -1.62 eV  (addition)
  CCC1=C(S[C@@H](C)[Si@H](C)S)C1   ΔE = -1.11 eV  (addition)


Start: CC(O)(P)OP.COC1=C(Cl)C1
  CO[C@@]1(PO[C@@](C)(O)P)C[C@H]1Cl   ΔE = -2.38 eV  (addition)
  CO[C@@]1(O[C@@](C)(P)OP)C[C@H]1Cl   ΔE = -1.77 eV  (addition)
  CO[C@@]1(P[C@](C)(O)OP)C[C@H]1Cl   ΔE = -2.07 eV  (addition)